Computed reactions, easiest found (electronic energies, gas phase; reactants and products apart)

# N#C[SiH2]Cl.O=[O+][O-]
- N#C[SiH](Cl)OOO: energy change -78.2 ± 0.5 kcal/mol, Ea = 15.1 ± 0.5 kcal/mol
- Cl[SiH2]C1=NOOO1: energy change -13.0 ± 0.5 kcal/mol, Ea = 18.7 ± 0.5 kcal/mol
- N#C[SiH2]OOOCl: energy change -0.5 ± 0.5 kcal/mol, Ea = 29.5 ± 0.5 kcal/mol
# FC(F)(F)[SiH2]Cl.O=[O+][O-]
- OOO[SiH](Cl)C(F)(F)F: energy change -77.5 ± 0.6 kcal/mol, Ea = 14.6 ± 0.7 kcal/mol
# CC[SiH2]Cl.O=[O+][O-]
- CC[SiH](Cl)OOO: energy change -80.0 ± 0.5 kcal/mol, Ea = 15.6 ± 0.5 kcal/mol
- CC(OOO)[SiH2]Cl: energy change -42.4 ± 0.5 kcal/mol, Ea = 25.5 ± 2.1 kcal/mol
- OOOCC[SiH2]Cl: energy change -44.6 ± 0.5 kcal/mol, Ea = 26.6 ± 2.1 kcal/mol
# Cl[SiH2]C1CCC1.O=[O+][O-]
- OOO[SiH](Cl)C1CCC1: energy change -80.3 ± 0.6 kcal/mol, Ea = 15.3 ± 2.1 kcal/mol
- Cl[SiH2]OOOC1CCC1: energy change -69.0 ± 0.6 kcal/mol, Ea = 24.4 ± 2.1 kcal/mol
# CC#C[SiH2]Cl.O=[O+][O-]
- CC1=C([SiH2]Cl)OOO1: energy change -57.6 ± 0.6 kcal/mol, Ea = 6.1 ± 0.6 kcal/mol
# C#CC[SiH2]Cl.O=[O+][O-]
- Cl[SiH2]CC1=COOO1: energy change -61.9 ± 0.6 kcal/mol, Ea = 7.9 ± 0.6 kcal/mol
- C#CC[SiH](Cl)OOO: energy change -79.7 ± 0.6 kcal/mol, Ea = 16.9 ± 0.7 kcal/mol
- C#CC(OOO)[SiH2]Cl: energy change -36.6 ± 0.6 kcal/mol, Ea = 20.2 ± 2.1 kcal/mol
- C=C=COOO[SiH2]Cl: energy change -58.9 ± 0.6 kcal/mol, Ea = 27.0 ± 2.1 kcal/mol
# N[SiH2]Cl.O=[O+][O-]
- N[SiH](Cl)OOO: energy change -80.8 ± 0.6 kcal/mol, Ea = 17.2 ± 0.6 kcal/mol
- N[SiH2]OOOCl: energy change -2.0 ± 0.4 kcal/mol, Ea = 28.6 ± 0.5 kcal/mol
- OOON[SiH2]Cl: energy change -8.1 ± 0.4 kcal/mol, Ea = 29.0 ± 2.0 kcal/mol
# O=[O+][O-].OCC[SiH2]Cl
- OCC[SiH](Cl)OOO: energy change -79.7 ± 0.6 kcal/mol, Ea = 16.8 ± 0.7 kcal/mol
- OOOC(O)C[SiH2]Cl: energy change -53.5 ± 0.7 kcal/mol, Ea = 19.0 ± 2.1 kcal/mol
- OCC(OOO)[SiH2]Cl: energy change -42.4 ± 0.6 kcal/mol, Ea = 26.6 ± 2.1 kcal/mol
# COC(=O)[SiH2]Cl.O=[O+][O-]
- COC(=O)OOO[SiH2]Cl: energy change -77.2 ± 0.6 kcal/mol, Ea = 16.4 ± 2.1 kcal/mol
# C#C[SiH2]Cl.O=COO
- C#C[SiH](O)Cl.O=CO: energy change -105.4 ± 0.6 kcal/mol, Ea = 20.6 ± 0.6 kcal/mol
- OC1OOC=C1[SiH2]Cl: energy change -28.9 ± 0.6 kcal/mol, Ea = 37.5 ± 0.6 kcal/mol
# Cl[SiH2]c1ccncc1.Oc1ccccc1
- Cl[SiH2]C1=CC(Oc2ccccc2)NC=C1: energy change 9.2 ± 1.1 kcal/mol, Ea = 28.7 ± 1.1 kcal/mol
- O[C@H]1C=C[C@H]([Si@@H](Cl)c2ccncc2)C=C1: energy change 2.4 ± 1.1 kcal/mol, Ea = 42.6 ± 1.1 kcal/mol
- OC1([SiH](Cl)c2ccncc2)C=CCC=C1: energy change 5.5 ± 1.1 kcal/mol, Ea = 45.0 ± 1.1 kcal/mol
- ClC1([SiH2]Oc2ccccc2)C=CN=CC1: energy change 15.8 ± 1.1 kcal/mol, Ea = 48.8 ± 1.1 kcal/mol
- Oc1ccccc1C1C=NCC=C1[SiH2]Cl: energy change 5.6 ± 1.1 kcal/mol, Ea = 53.3 ± 1.1 kcal/mol
# C=CC[SiH2]Cl.Oc1ccccc1
- O=C1C=CC=CC1CCC[SiH2]Cl: energy change -4.4 ± 0.8 kcal/mol, Ea = 38.2 ± 0.8 kcal/mol
- C[C@@H](C[SiH2]Cl)[C@@H]1C=CC=CC1=O: energy change -5.3 ± 0.8 kcal/mol, Ea = 38.9 ± 0.8 kcal/mol
- C=CC[Si@@H](Cl)[C@H]1C=C[C@H](O)C=C1: energy change 3.5 ± 0.8 kcal/mol, Ea = 45.2 ± 0.8 kcal/mol
- C=CC[Si@@H](Cl)[C@@H]1C=CCC(O)=C1: energy change -0.8 ± 0.8 kcal/mol, Ea = 46.3 ± 0.9 kcal/mol
- C=CC[SiH](Cl)C1(O)C=CCC=C1: energy change 7.5 ± 0.8 kcal/mol, Ea = 48.3 ± 0.8 kcal/mol
- C=CC[Si@@H](Cl)[C@H]1C=CCC(O)=C1: energy change -0.2 ± 0.8 kcal/mol, Ea = 50.5 ± 0.8 kcal/mol
- C=CC[Si@@H](Cl)[C@@H]1C=CC=C[C@H]1O: energy change 3.8 ± 0.8 kcal/mol, Ea = 73.5 ± 2.2 kcal/mol